Computed reactions, easiest found (electronic energies, gas phase)

reaction, barrier, reaction energy (eV)
Nc1cc(=O)sn1O >> NC1=CC([O-])=S(O)#[N+]1  1.73 ± 0.09  -0.64 ± 0.02
Nc1cc(=O)sn1O >> NC(/C=C1/OS1)=N\O  2.02 ± 0.02  1.89 ± 0.03
Nc1cc(=O)sn1O >> N=C1C=C([O-])S[NH+]1O  2.39 ± 0.02  1.19 ± 0.02
Nc1cc(=O)sn1O >> N/C(C=C=O)=[N+](\[O-])S  2.40 ± 0.02  1.41 ± 0.02
Nc1cc(=O)sn1O >> NC12CC(=O)SN1O2  2.40 ± 0.03  0.29 ± 0.02
Nc1cc(=O)sn1O >> NC1=C=C(O)SN1O  3.18 ± 0.02  2.00 ± 0.02